Lowest calculated barriers found (electronic energies, gas phase; products apart; closed-shell steps only)

C/C(=C/O)C(C)(N)O

| product | reaction energy (kcal/mol) | barrier (kcal/mol) | kind |
|---|---|---|---|
| C/C(N)=C(/C)C=O.O | +2.9 ± 0.6 | 26.7 ± 0.6 | loss of water |
| CC(=O)/C(C)=C\O.N | +0.1 ± 0.6 | 44.4 ± 0.6 | loss of ammonia |
| CC(=N)/C(C)=C\O.O | +4.3 ± 0.6 | 55.7 ± 0.6 | loss of water |
| C=C(N)/C(C)=C\O.O | +18.7 ± 0.6 | 57.5 ± 0.6 | loss of water |
| C.C/C(C=O)=C(\N)O | +8.1 ± 0.6 | 58.7 ± 0.6 | loss of methane |

CNC(C)C#CCCl

| product | reaction energy (kcal/mol) | barrier (kcal/mol) | kind |
|---|---|---|---|
| C=C=C=C(C)NC.Cl | +14.7 ± 0.6 | 54.8 ± 0.6 | loss of hydrogen chloride |
| C[NH2+]C(C)C#C[CH-]Cl | +49.3 ± 0.6 | 56.5 ± 0.6 | [1,5] hydrogen shift |
| CNC=C=C(C)CCl | -5.4 ± 0.6 | 76.2 ± 2.1 | [1,3] shift of a group |
| CC1/C(=C\CCl)N1C | +1.7 ± 0.6 | 86.0 ± 2.1 |  |

C=C=C=CC(Br)CO

| product | reaction energy (kcal/mol) | barrier (kcal/mol) | kind |
|---|---|---|---|
| OC/C=C/C#CCBr | -6.2 ± 0.6 | 40.2 ± 0.6 | [1,5] shift of a group |
| CC#C/C=C(/Br)CO | -10.7 ± 0.6 | 62.5 ± 0.6 | [1,5] hydrogen shift |
| C=C=C1CC(Br)CO1 | -14.8 ± 0.6 | 71.4 ± 0.6 |  |
| BrC1CC#CCOC1 | +8.8 ± 0.6 | 72.3 ± 0.6 |  |

C/C(Br)=C/C(C)C

| product | reaction energy (kcal/mol) | barrier (kcal/mol) | kind |
|---|---|---|---|
| Br.C=C=CC(C)C | +34.0 ± 0.5 | 62.6 ± 0.5 | loss of hydrogen bromide |
| C[C@@H]1C[C@@H]1[C@@H](C)Br | +6.8 ± 0.5 | 90.5 ± 2.1 |  |

CC1=C(C)NCCC1

| product | reaction energy (kcal/mol) | barrier (kcal/mol) | kind |
|---|---|---|---|
| C=N/C(C)=C(/C)CC | +20.5 ± 0.6 | 107.0 ± 0.6 |  |

CC1(BCF)CCOC1

| product | reaction energy (kcal/mol) | barrier (kcal/mol) | kind |
|---|---|---|---|
| CC1(CF)BCCOC1 | -7.8 ± 0.6 | 39.5 ± 0.6 |  |

[BH3-]N(C#[NH+])CCc1ccccc1

| product | reaction energy (kcal/mol) | barrier (kcal/mol) | kind |
|---|---|---|---|
| [BH3-]N1C#[N+][C@@H]2C=CC=C[C@H]2CC1 | +39.9 ± 0.9 | 67.2 ± 0.9 |  |

CP1[C@@H](P)OC[C@@]1(O)CO

| product | reaction energy (kcal/mol) | barrier (kcal/mol) | kind |
|---|---|---|---|
| CP(C=P)C(O)(CO)CO | +3.8 ± 0.7 | 51.9 ± 0.7 |  |
| CPC(P)OCC(=O)CO | +11.7 ± 0.7 | 76.8 ± 0.7 |  |
| CP1/C(=C/O)COC1P.O | +7.6 ± 0.7 | 77.1 ± 0.7 | loss of water |
| COC(P)P(C)C(=O)CO | +8.7 ± 0.7 | 83.4 ± 0.7 |  |
| C=O.CP1[C@@H](O)CO[C@@H]1P | +24.5 ± 0.7 | 97.5 ± 0.7 | loss of formaldehyde |
| CO.CP1C(=O)COC1P | +16.8 ± 0.7 | 97.8 ± 0.7 | loss of methanol |